Calculated barriers for different R in [R]CCCl with hydroxide (hydrogen transfer between molecules) (electronic energies, gas phase; relative to the pair in contact; products in contact; lowest routes found; machine-learned potential)

R = tert-butyl: CC(C)(C)CCCl.[OH-] → CC(C)(C)C[CH-]Cl.O

| R | barrier (kcal/mol) | reaction energy (kcal/mol) |
|---|---|---|
| methyl | 7.8 ± 0.3 | 6.7 ± 0.4 |
| H | 7.8 ± 0.3 | 7.1 ± 0.3 |
| dimethylamino | 8.4 ± 0.5 | 6.3 ± 0.5 |
| ethynyl | 8.6 ± 0.4 | 6.3 ± 0.4 |
| 4-pyridyl | 8.9 ± 0.7 | 8.3 ± 0.7 |
| 4-cyanophenyl | 9.6 ± 0.8 | 9.0 ± 0.8 |
| tert-butyl | 10.0 ± 0.6 | 6.3 ± 0.6 |